Isomers, calculated energies in kJ/mol (gas phase, electronic energies; best shapes found)

CCC1=C=C(C)CC(=O)C1  0
CCC1=C=C(C)[C@@H]2O[C@@H]2C1  101 ± 2
C=C1CC2(O)CC(CC)=C12  140 ± 2

---

Nc1ccc(C=C=O)cc1  0
N=C1C=CC(C=C=O)=CC1  111 ± 3
[NH2+]=C1C=C=C(/C=C/[O-])C=C1  278 ± 9

---

S=C1C2NP12  0
S=C=C1NP1  29 ± 2
N=C1PC1=S  33 ± 2
S=CC1=PN1  37 ± 2
P=[NH+]C#C[S-]  48 ± 8
S=[C-]C1=P[NH2+]1  104 ± 9

---

C[C@@H]1N[C@H](N)C[C@H]1N  0
C[C@H](NC=N)[C@@H](C)N  0
C[C@H](N)[C@H](N)CC=N  34 ± 2
C[C@@H](N)N[C@@H](C)C=N  48 ± 2
C[C@@H]1[NH2+][C@H](N)[CH-][C@H]1N  254 ± 2